[1,5] hydrogen shift, calculated barrier and reaction energy (electronic energies, gas phase; closed-shell steps only; ±0.6 kcal/mol)

(barrier, reaction energy; kcal/mol)
CC/C(C)=C/N=O>>C=C(/C=N\O)CC  26  -9
CC1CC=C(Cl)N=N1>>CC1C=CC(Cl)=NN1  40  -10
CC1=C2C(=O)CN2C1>>C=C1CN2CC(O)=C12  43  +18
CC1=CCC(N)C=C1Cl>>CC1=C(Cl)CC(N)C=C1  45  -1
C#CC1=C(C)OC(O)(F)O1>>C=C=C1OC(O)(F)OC1=C  52  +2
CNC(C)=C=C=NC#N>>C=C(C#CNC#N)NC  68  +16
C=C=C(N)C#N>>C#CC(N)=C=N  72  +29
N/C=N/C(Cl)=C(/S)CF>>NC/N=C(\Cl)C(=S)CF  73  +14
C#C/C(=C\C)C(=C)O>>C#C/C(C=C)=C(/C)O  74  -4
C=C1CNC=C1Cl>>CC1=C(Cl)C=NC1  81  -10